Calculated relative energies of isomers, kJ/mol (electronic energies, gas phase; best shapes found; from a machine-learned potential, ±3 kJ/mol)

CS(=O)C(O)C(=O)CC(N)=O  0
CS(=O)/C(O)=C(\O)CC(N)=O  27
CS(=O)C(O)C(=O)CC(=N)O  58
[CH2-][S+]1OC(O)(CC(N)=O)C1O  114
[CH2-][S+](O)C(O)C(=O)CC(N)=O  138

COC(C)(C)/N=C(/C)O  0
COC(C)(C)/N=C(\C)O  17
COC(C)(C)N1CC1O  139
[CH2-]/[N+](=C\O)C(C)(C)OC  246

CC(C)C(O)C(=O)CS(C)=O  0
CC(C)C(O)/C(O)=C/S(C)=O  35
COC(C(=O)CSO)C(C)C  35
CC(C)C(O)/C(O)=C\S(C)=O  58
CC(C)C(O)/C([O-])=C\[S+](C)O  88
[CH2-][S+](O)CC(=O)C(O)C(C)C  130
[CH2-][S+]1CC(O)(C(O)C(C)C)O1  134

CN(C)CC(=O)CC/C=C\O  0
C=C(C)C(O)C(=O)CN(C)C  10
CN(C)CC(=O)C(O)C1CC1  38
CN(C)CC(=O)C[C@H]1C[C@@H]1O  59